Substituent effects on [R]C([O-])(C=C)C=C ([1,2] shift of a group), calculated (gas phase, no zero-point energy; lowest routes found)

R = ethynyl: C#CC([O-])(C=C)C=C → [CH-]=C=C(C=C)OC=C

| R | barrier (eV) | reaction energy (eV) |
|---|---|---|
| ethynyl | 1.44 ± 0.02 | 0.20 ± 0.01 |
| 4-chlorophenyl | 1.46 ± 0.04 | 0.17 ± 0.04 |
| 2-thienyl | 1.63 ± 0.03 | 0.34 ± 0.03 |
| dimethylphosphino | 1.94 ± 0.03 | 0.63 ± 0.03 |
| trifluoromethyl | 2.18 ± 0.03 | 0.66 ± 0.03 |